Easiest reactions found, calculated (gas phase, no zero-point energy; relative to the pair in contact; products in contact; closed-shell steps only)

Reactions of C#CCF.C[O-]
1. CO.[CH-]=C=CF; barrier 2.7 ± 0.4 kcal/mol, energy change -0.1 ± 0.4 kcal/mol  (hydrogen transfer between molecules)
2. [CH-]=C(CF)OC; barrier 4.6 ± 0.4 kcal/mol, energy change -8.9 ± 0.4 kcal/mol  (addition)

Reactions of C=[O+]C.OCF
1. C=O.C[OH+]CF; barrier 21.0 ± 0.4 kcal/mol, energy change -5.5 ± 0.4 kcal/mol  (substitution at carbon)
2. C[OH+]COCF; barrier 21.9 ± 0.4 kcal/mol, energy change -8.4 ± 0.4 kcal/mol  (addition)
3. C[O+](CO)CF; barrier 37.9 ± 0.5 kcal/mol, energy change -4.1 ± 0.4 kcal/mol
4. C=[O+]COC.F; barrier 40.6 ± 0.4 kcal/mol, energy change +0.9 ± 0.4 kcal/mol
5. C=O.C=[OH+].CF; barrier 52.6 ± 0.5 kcal/mol, energy change +16.9 ± 0.4 kcal/mol  (loss of fluoromethane)

Reactions of FCCF.O=[N+]=O
1. [OH+]=NOC(F)CF; barrier 65.2 ± 2.1 kcal/mol, energy change -10.7 ± 0.5 kcal/mol  (addition)
2. O=[N+](CF)OCF; barrier 73.3 ± 0.5 kcal/mol, energy change -9.8 ± 0.5 kcal/mol

Reactions of CF.C[C+](C)C
1. C[F+]CC(C)C; barrier 23.3 ± 0.4 kcal/mol, energy change +21.2 ± 0.4 kcal/mol  (addition)
2. CC[C+](C)C.F; barrier 58.4 ± 0.4 kcal/mol, energy change -12.0 ± 0.4 kcal/mol

Reactions of CC#[O+].CS(=O)(=O)CF
1. CC(=O)[O+]=S(C)(=O)CF; barrier 3.0 ± 0.6 kcal/mol, energy change +0.1 ± 0.6 kcal/mol  (addition)
2. C=C=O.CS(=O)(=[OH+])CF; barrier 27.7 ± 0.6 kcal/mol, energy change +21.5 ± 0.6 kcal/mol  (hydrogen transfer between molecules)
3. CC(=O)OS(C)(=[OH+])=CF; barrier 72.0 ± 0.6 kcal/mol, energy change +49.5 ± 0.7 kcal/mol  (addition)

Reactions of C#CCCF.[OH-]
1. O.[CH-]=C=CCF; barrier 0.8 ± 0.4 kcal/mol, energy change -11.1 ± 0.4 kcal/mol  (hydrogen transfer between molecules)
2. C#CCCO.[F-]; barrier 17.4 ± 0.4 kcal/mol, energy change -15.6 ± 0.4 kcal/mol  (substitution at carbon)